Easiest reactions found, calculated (electronic energies, gas phase; reactants and products apart; closed-shell steps only; from a machine-learned potential)

From CO[C@]1(C)OC[C@]1(C)SC

| product | reaction energy (kJ/mol) | barrier (kJ/mol) | kind |
|---|---|---|---|
| C=O.CO/C(C)=C(/C)SC | +83 ± 3 | 216 ± 3 | retro-[2+2] cycloaddition |


From CCC(O)NCN

| product | reaction energy (kJ/mol) | barrier (kJ/mol) | kind |
|---|---|---|---|
| CCC=O.NCN | +50 ± 2 | 164 ± 2 |  |
| CC/C=N/CN.O | +41 ± 2 | 219 ± 2 | loss of water |
| C=NC(O)CC.N | +56 ± 2 | 228 ± 2 | loss of ammonia |
| C=N.CCC(N)O | +75 ± 2 | 254 ± 2 |  |


From NOCOC=O.SC1N=N1

| product | reaction energy (kJ/mol) | barrier (kJ/mol) | kind |
|---|---|---|---|
| NOCO.O=CSC1N=N1 | +20 ± 3 | 172 ± 3 |  |
| NOCOC(O)N1N=C1S | +45 ± 3 | 229 ± 3 | addition |


From C=CC(O)N=N.OCSC[SiH3]

| product | reaction energy (kJ/mol) | barrier (kJ/mol) | kind |
|---|---|---|---|
| C=CC(O)N(N)[SiH2]CSCO | -154 ± 3 | 197 ± 9 | addition |
| C[C@H](OCSC[SiH3])[C@@H](O)N=N | -69 ± 3 | 218 ± 3 | addition |
| N=NC(O)CCOCSC[SiH3] | -73 ± 3 | 237 ± 3 | addition |


From CC1=C2OC(C)(OC1)N(P)S2

| product | reaction energy (kJ/mol) | barrier (kJ/mol) | kind |
|---|---|---|---|
| C[C@H]1CO[C@](C)(N=P)OC1=S | -120 ± 3 | 109 ± 3 |  |
| C=C(C)C(=O)SN(P)C(C)=O | -194 ± 3 | 119 ± 3 |  |
| C/C(=N\P)OC(=S)C1(C)CO1 | -45 ± 3 | 158 ± 3 |  |
| C=C1O/C(=C(/C)CO)SN1P | -35 ± 3 | 175 ± 3 |  |
| CC1=NS/C(=C(\C)COP)O1 | -134 ± 3 | 189 ± 3 |  |
| CC1=COC(C)(NP)OC1=S | -178 ± 3 | 206 ± 3 |  |


From C[C@H](N)C1=N[C@@H](OSNO)C1

| product | reaction energy (kJ/mol) | barrier (kJ/mol) | kind |
|---|---|---|---|
| C=C(/N=C/OSNO)C(C)N | -29 ± 3 | 136 ± 3 | ring opening |
| C[C@H](N)C1=N[C@@H](O)C1.ON=S | +63 ± 3 | 233 ± 3 |  |
| C/C(=N\C=O)C(C)N.ON=S | -11 ± 3 | 250 ± 3 |  |


From Cc1c2oc(=S)n1ON2C

| product | reaction energy (kJ/mol) | barrier (kJ/mol) | kind |
|---|---|---|---|
| C/N=C1\OC(=S)[N+]([O-])=C1C | -559 ± 9 | 1 ± 9 | ring opening |


From C[C@H]1N=CN(CN)[C@@H](N)S1

| product | reaction energy (kJ/mol) | barrier (kJ/mol) | kind |
|---|---|---|---|
| C/C=N/C=N/CN.NC=S | +106 ± 3 | 138 ± 3 | retro-[4+2] cycloaddition |
| C=N.C[C@H]1NC=N[C@@H](N)S1 | +87 ± 3 | 228 ± 3 |  |
| CC([S-])N/C=[N+](\C=N)CN | +115 ± 3 | 245 ± 3 |  |
| C=N.C[C@H]1N=CN[C@@H](N)S1 | +81 ± 3 | 246 ± 3 |  |
| C[C@H]1N=C[N-][C@@H]([NH2+]CN)S1 | +136 ± 3 | 254 ± 3 | [1,3] shift of a group |
| CC(/N=C\NCN)SC=N | +64 ± 3 | 307 ± 3 |  |